[R]C(C)C=O (loss of hydrogen): calculated barriers against R (gas phase, electronic energies; products apart; closed-shell steps only; lowest routes found; machine-learned potential, ±0.3 kcal/mol)

R = methyl: CC(C)C=O → CC(C)=C=O.[H][H]

R,barrier relative to R = H / kcal/mol,reaction energy / kcal/mol
silyl,-2.9,28.6
H,0.0,36.3
isopropyl,-0.5,35.4
dihydroxyboryl,-5.8,28.9
methyl,-2.3,36.4
(R = H: 81.2 kcal/mol)